Calculated reactions, lowest barriers found (gas phase, no zero-point energy; reactants and products apart; closed-shell steps only; machine-learned potential)

reaction, barrier, reaction energy (kcal/mol)
Nc1ccc(/C=C\CO)cc1 >> C=Cc1ccc(N)cc1.C=O  69.5 ± 0.8  +18.1 ± 0.8
Nc1ccc(/C=C\CO)cc1 >> Nc1ccc([C@H]2C[C@@H]2O)cc1  70.0 ± 0.8  +6.6 ± 0.8
CC(=O)O.O=COO >> CC(=O)OC(O)OO  17.6 ± 0.3  +1.8 ± 0.3
CC(=O)O.O=COO >> CC(=O)O.OO.[C-]#[O+]  49.1 ± 0.3  +12.3 ± 0.3
NN1C=NC[C@H]2C[C@H]21 >> C=C1CCN=CN1N  72.4 ± 2.1  -13.6 ± 0.6
Br.O=C(O)CCCl >> OC(O)(Br)CCCl  20.9 ± 0.5  +3.1 ± 0.6
Br.O=C(O)CCCl >> O.O=C(Br)CCCl  30.2 ± 0.5  +8.4 ± 0.5
Br.O=C(O)CCCl >> CCCl.O=C(O)Br  71.6 ± 0.5  +7.6 ± 0.6
C=P.O=C(O)Cc1ccncc1 >> CPOC(=O)Cc1ccncc1  13.0 ± 0.8  -33.3 ± 0.8
C=P.O=C(O)Cc1ccncc1 >> O=C(O)CC1=C[C@H]2CP[C@@H]1C=N2  15.6 ± 0.9  -16.0 ± 0.8
C=P.O=C(O)Cc1ccncc1 >> CPC1C=NC=C/C1=C/C(=O)O  21.9 ± 0.8  -7.4 ± 0.8
C=P.O=C(O)Cc1ccncc1 >> O/C(=C/c1ccncc1)OCP  40.6 ± 0.8  +10.4 ± 0.8
C=P.O=C(O)Cc1ccncc1 >> C=PC1CN=CC=C1CC(=O)O  50.1 ± 0.9  +3.6 ± 0.8
C1=NSNC1.CC(Br)C1C=C1 >> C[C@H](Br)[C@@H]1C[C@H]1N1C=CNS1  35.9 ± 0.8  -33.4 ± 0.8
C1=NSNC1.CC(Br)C1C=C1 >> C[C@H](Br)C1=C[C@@H]1N1CCNS1  42.0 ± 0.8  -12.6 ± 0.8
CC1(F)N=C1CN >> CC1=NC1(F)CN  45.3 ± 0.5  -1.3 ± 0.5
CC1(F)N=C1CN >> C/C(F)=N\[C]CN  49.4 ± 0.5  +20.1 ± 0.5
CC1(F)N=C1CN >> CC1=NC/1=C\N.F  57.8 ± 0.5  +26.5 ± 0.5
CC1(F)N=C1CN >> CC1=NC/1=C/N.F  58.7 ± 0.5  +27.2 ± 0.5
CC1(F)N=C1CN >> C=C(F)C(=N)CN  59.4 ± 2.1  -14.4 ± 0.5
CC1(F)N=C1CN >> [C-]#[N+]C(C)(F)CN  66.3 ± 0.5  -13.7 ± 0.5
CNC1=CCC1C(F)=S >> CN=C=CC/C=C(/F)S  35.5 ± 0.6  +10.2 ± 0.6
CNC1=CCC1C(F)=S >> C/N=C1\C=C[C@H]1[C@H](F)S  52.5 ± 0.7  +6.7 ± 0.6
CNC1=CCC1C(F)=S >> C/N=C1/CCC1C(F)=S  78.7 ± 0.6  -4.8 ± 0.6
C#CCCC(=O)O.CC(=O)O >> CC(O)(O)C=C=CCC(=O)O  42.3 ± 0.4  +0.3 ± 0.4
C#CCCC(=O)O.CC(=O)O >> CC(O)OC=C=CCC(=O)O  58.6 ± 0.4  +10.8 ± 0.5
COC1=C(C)SC1(Cl)SC >> CO/C(C(C)=S)=C(/Cl)SC  23.7 ± 2.1  +2.1 ± 0.7
COC1=C(C)SC1(Cl)SC >> CO/C(C(C)=S)=C(\Cl)SC  25.9 ± 2.1  -0.4 ± 0.7
COC1=C(C)SC1(Cl)SC >> COC1=C(Cl)SC1(C)SC  63.3 ± 2.2  -1.2 ± 0.7
C=COC.CC(=O)O >> COC(C)OC(C)=O  24.2 ± 0.3  -19.1 ± 0.3
C=COC.CC(=O)O >> C=C(O)OC(C)OC  41.9 ± 0.3  +7.2 ± 0.3
C=COC.CC(=O)O >> COCCOC(C)=O  45.0 ± 0.3  -10.0 ± 0.3
C=COC.CC(=O)O >> COC(O)CC(C)=O  48.3 ± 0.3  -11.2 ± 0.3
C=COC.CC(=O)O >> C=C(O)OCCOC  60.1 ± 0.4  +17.6 ± 0.3
C=COC.CC(=O)O >> COC(CO)C(C)=O  70.7 ± 0.3  +0.6 ± 0.3
CNCSC(C)(F)OO >> C=NC.CC(F)(S)OO  38.2 ± 0.7  +18.7 ± 0.6
CNCSC(C)(F)OO >> C=C(F)SCNC.OO  69.2 ± 0.6  +26.1 ± 0.6
CNCSC(C)(F)OO >> C=C(OO)SCNC.F  72.0 ± 0.6  +16.5 ± 0.6